Calculated reaction path (gas phase, electronic energies; machine-learned potential, ±3 kJ/mol)

C=C(C)[C@@]1(O)CCN[C@H]1C=O → C=C1C[C@@H](O)[C@@H]2NCC[C@]12O

24
reactant, positions in Å
C -0.3 0.7 -2.0
C 0.1 -0.4 -1.3
C -0.1 -1.7 -1.9
C 0.7 -0.3 0.1
O 1.7 -1.3 0.1
C 1.3 1.1 0.5
C 0.2 1.7 1.3
N -0.4 0.6 2.1
C -0.4 -0.5 1.2
C -1.8 -0.6 0.6
O -2.4 -1.6 0.4
H -0.8 0.6 -2.9
H -0.2 1.7 -1.6
H 0.9 -2.2 -2.0
H -0.6 -2.4 -1.2
H -0.6 -1.7 -2.8
H 2.1 -1.2 1.0
H 1.6 1.7 -0.4
H 2.2 0.9 1.1
H 0.6 2.5 2.0
H -0.6 2.2 0.7
H 0.2 0.4 2.9
H -0.3 -1.4 1.7
H -2.3 0.4 0.5

24
transition state, 164 kJ/mol above the reactant
C -0.9 0.5 -1.4
C 0.2 -0.4 -1.3
C 0.0 -1.7 -1.9
C 0.8 -0.3 0.1
O 1.8 -1.3 0.2
C 1.5 1.1 0.3
C 0.4 1.8 1.2
N -0.4 0.8 1.9
C -0.4 -0.4 1.0
C -1.6 -0.5 0.1
O -2.0 -1.7 -0.2
H -1.6 0.3 -2.2
H -0.8 1.5 -1.0
H 0.8 -2.4 -1.7
H -1.0 -2.0 -1.1
H -0.4 -1.7 -2.9
H 2.1 -1.3 1.1
H 1.7 1.6 -0.6
H 2.4 0.9 0.9
H 0.9 2.5 2.0
H -0.2 2.5 0.6
H 0.1 0.6 2.8
H -0.4 -1.3 1.6
H -2.4 0.3 0.3

24
product, -49 kJ/mol relative to the reactant
C -1.5 0.1 -1.0
C -0.0 -0.2 -1.3
C 0.6 -0.4 -2.4
C 0.7 -0.5 0.1
O 1.1 -1.8 0.1
C 1.7 0.6 0.5
C 0.8 1.7 0.9
N -0.4 1.2 1.5
C -0.5 -0.2 1.1
C -1.8 -0.5 0.3
O -2.0 -1.9 0.2
H -2.1 -0.2 -1.8
H -1.6 1.2 -0.9
H 1.6 -0.7 -2.5
H -1.2 -2.3 -0.1
H 0.1 -0.3 -3.4
H 1.5 -2.0 0.9
H 2.4 0.8 -0.4
H 2.3 0.2 1.3
H 1.3 2.4 1.5
H 0.5 2.3 -0.0
H -0.2 1.2 2.5
H -0.4 -0.9 2.0
H -2.6 -0.1 0.8

Changing bonds at start, saddle and product (Å; atoms numbered as listed): C3–H15 1.09, 1.27, 3.47; C1–C10 3.26, 1.90, 1.53; O11–H15 2.50, 1.40, 0.96


C[O+]=C1C=CC(=C(C)O)C=C1 → C.C[O+]=C1C=CC(=C=O)C=C1 (loss of methane)

22
reactant, positions in Å
C 1.2 -0.5 -2.1
C 0.4 -0.7 -3.2
O 2.5 -0.5 -2.2
C 0.7 -0.2 -0.8
C 1.6 0.1 0.3
C 1.2 0.4 1.5
C -0.2 0.4 1.8
O -0.6 0.7 3.0
C -2.0 0.7 3.3
C -1.1 0.1 0.7
C -0.6 -0.2 -0.5
H -0.3 0.1 -3.4
H 1.0 -0.9 -4.1
H -0.2 -1.6 -3.1
H 2.8 -0.7 -3.1
H 2.7 0.1 0.1
H 1.8 0.6 2.4
H -2.0 0.9 4.4
H -2.5 1.5 2.7
H -2.5 -0.3 3.1
H -2.2 0.1 0.9
H -1.3 -0.4 -1.3

22
transition state, 328 kJ/mol above the reactant
C 1.6 -0.4 -1.9
C 0.5 -0.7 -3.2
O 2.7 -0.4 -2.2
C 0.9 -0.1 -0.7
C 1.7 0.1 0.4
C 1.2 0.4 1.7
C -0.2 0.4 1.8
O -0.7 0.7 3.0
C -2.1 0.7 3.3
C -1.1 0.1 0.7
C -0.5 -0.1 -0.5
H -0.1 0.2 -3.4
H 0.8 -1.0 -4.3
H -0.0 -1.6 -3.0
H 1.6 -0.8 -3.6
H 2.8 0.1 0.3
H 1.8 0.6 2.5
H -2.2 0.9 4.3
H -2.6 1.4 2.7
H -2.5 -0.3 3.1
H -2.1 0.1 0.8
H -1.2 -0.4 -1.4

22
product, +85 kJ/mol relative to the reactant
C 2.2 -0.3 -1.5
C -0.4 -0.9 -4.0
O 2.8 -0.5 -2.4
C 1.4 -0.1 -0.3
C 2.1 0.2 0.9
C 1.4 0.5 2.0
C -0.0 0.4 2.0
O -0.6 0.7 3.1
C -2.0 0.7 3.2
C -0.7 0.1 0.8
C 0.0 -0.1 -0.4
H -0.7 0.1 -3.7
H -0.9 -1.1 -4.9
H -0.7 -1.7 -3.3
H 0.7 -0.9 -4.2
H 3.2 0.3 0.9
H 1.9 0.7 3.0
H -2.3 0.9 4.2
H -2.5 1.4 2.5
H -2.4 -0.3 2.9
H -1.8 0.1 0.7
H -0.5 -0.3 -1.3

Bond lengths, start to saddle to product (Å; atoms in order): C1–C2 1.49, 1.68, 3.66; O3–H15 0.96, 1.90, 2.79; C2–H15 2.41, 1.17, 1.09